Loss of propene, calculated barrier and reaction energy (gas phase, electronic energies; products apart; closed-shell steps only; machine-learned potential)

barrier, reaction energy in kcal/mol
C=C(C)C(C)(N)C#CC | C=C=C=C(C)N.C=CC | 89 ± 1 | 28 ± 1
CCCO/C(N)=N/[SiH2][SiH3] | C=CC.NC(=O)N[SiH2][SiH3] | 48 ± 1 | 0 ± 1
CCCOCC(N)=S | C=CC.NC(=S)CO | 76 ± 1 | 17 ± 1
CC(C)P(C)NCN | C=CC.CPNCN | 67 ± 2 | 29 ± 1
CCCO/C(N)=N/[SiH2][SiH3] | C=CC.N/C(O)=N\[SiH2][SiH3] | 70 ± 1 | 15 ± 1
CC(C)C(=C=S)C#N | C=CC.N=C=C=C=S | 65 ± 1 | 42 ± 1